Calculated reaction energies (gas phase, electronic energies; ±0.6 kcal/mol)

product, reaction energy (kcal/mol)

# CCC1=NCC(C)=C1
CCC1=CC(C)C=N1	5.4
CCc1cc(C)c[nH]1	-10.1
C=C1C=C(CC)NC1	9.4
C=C(C)CN=C=CC	36.3